Isomers by computed energy, kcal/mol (electronic energies, gas phase; best shapes found; machine-learned potential, ±0.6 kcal/mol)

S=C=CC1=CCCC1 < SC=C=C1C=CCC1 < SC#CC1=CCCC1
0.0, 12.8, 13.9

CCC(C)(CF)C(C)=S < CC[C@@](C)(CF)[C@@H]1CS1 < C=C(S)C(C)(CC)CF
0.0, 0.6, 3.4

ClCc1ccco1 < C=C1C=CC(Cl)O1 < Cl/C=C1/C=CCO1 < Cl/C=C1\C=CCO1 < C=C1OC=CC1Cl < C=C=CC(=O)CCl < O=CC=C=CCCl < O=CCC=C=CCl < O/C=C\C=C=CCl
0.0, 10.3, 14.6, 15.2, 15.7, 27.3, 29.6, 35.4, 37.0

C=C1C(=O)[Si](C)(C)CC1C < C[C@@H]1[C@H]2[C@]1(C)C(=O)[Si]2(C)C < C=C1[C@@H](C)C[Si@@]2(C)C[C@@]12O < C=C=C(O)[Si](C)(C)/C=C/C < C=C=C(O)[Si](C)(C)CC=C
0.0, 17.9, 30.6, 33.5, 34.7

C=C1CSC(C)CC(=O)C1 < C=C(C)C/C(O)=C/C(C)=S < CC(=S)CC(=O)C=C(C)C < C=C(C)CC(=O)CC(C)=S < C=C(C)CC(=O)CC(=C)S < C=C1COC(CC(C)=S)C1
0.0, 5.8, 6.8, 10.4, 15.3, 16.9

C=C(C/C=C\C#[O+])[N+](=O)[O-] < C#CCC(C)(C#[O+])[N+](=O)[O-] < C#CCO[N+](=O)C(C)=C=O
0.0, 33.6, 36.1